Easiest reactions found, calculated (gas phase, no zero-point energy; products apart; from a machine-learned potential, ±0.6 kcal/mol)

C#C[Si@H](C)[C@@H](S)OC

| product | barrier (kcal/mol) | reaction energy (kcal/mol) | kind |
|---|---|---|---|
| C#C[SiH](C)C=S.CO | 40.1 | 17.9 | loss of methanol |
| C=C=[SiH]C.COC=S | 44.8 | 38.5 |  |
| C#C[Si](C)(S)COC | 53.1 | -23.7 |  |
| CO[C@@H]1SC=C[Si@@H]1C | 64.5 | -25.7 |  |